[1,5] hydrogen shift: 15 computed examples (gas phase, electronic energies; closed-shell steps only; ±0.6 kcal/mol)

barrier, reaction energy in kcal/mol
- N#CCC1C[CH+]CCC1 → [NH+]#CCC1C=CCCC1: 7.2, -16.4
- C/C(N)=C/C(=O)C(C)N → CC(=N)/C=C(\O)C(C)N: 9.4, 6.2
- NC1=C(/C=N/S)CO1 → N=C1OC/C1=C/NS: 12.8, -5.9
- CC1=C(N=O)NNC1C → C=C1/C(=N\O)NNC1C: 27.6, -12.9
- C=C/C(=C\N)CCO → C/C=C(\C=N)CCO: 32.2, -4.8
- N/C(F)=C(O)/C=C\P → NC(F)/C(O)=C\C=P: 32.3, -4.8
- COC1=C(N)C1=S → COC1=C(S)C1=N: 35.6, 16.0
- N#CSC(/C=C\O)=C(/O)F → N#CS/C(=C/CO)C(=O)F: 35.9, -9.4
- C/C(F)=N\C=C\SN → C=C(F)/N=C\CSN: 45.9, 10.7
- CCN(C)C(=O)C1=CC1 → C/C=[N+](/C)C([O-])=C1CC1: 48.7, 20.5
- C=C(O)C(O)C#C/N=C\O → C=C(O)C(O)=C=C=NCO: 79.7, 3.4
- C=C(C)C#C/C=N/C → C=NC=C=CC(=C)C: 81.3, 1.2
- N=C1C(N)=CC(F)=C1O → N=C1C=C(F)C(O)C1=N: 83.6, -2.3
- N#CCC1([O-])C=CC(=O)C=C1N → N#CCC1([O-])C=CC(O)=CC1=N: 86.5, 18.3
- NC/C=C/C(Br)=C\CBr → N/C=C/C=C(\Br)CCBr: 87.5, -9.4